Calculated reaction path (gas phase, no zero-point energy; from a machine-learned potential, ±0.5 kcal/mol)

C1OCN2CC2CS1 → CC1=NCOCSC1

Reactant (Å):
C 1.962 -0.129 -0.289
O 1.316 -1.351 0.005
C 0.277 -1.267 0.966
N -0.371 0.007 0.806
C -1.813 0.178 0.693
C -0.951 0.170 -0.517
C -0.326 1.321 -1.239
S 1.337 0.779 -1.748
H 2.976 -0.380 -0.592
H 1.985 0.530 0.575
H 0.682 -1.335 1.979
H -0.377 -2.124 0.769
H -2.186 1.100 1.115
H -2.447 -0.691 0.829
H -1.019 -0.739 -1.108
H -0.840 1.583 -2.164
H -0.273 2.195 -0.592

Transition state (Å), 57.2 kcal/mol above it:
C 2.064 0.768 0.326
O 2.034 -0.572 -0.073
C 1.010 -1.356 0.527
N -0.221 -1.466 -0.205
C -2.419 -0.512 -0.708
C -0.980 -0.328 -0.445
C -0.647 1.028 0.185
S 0.834 1.826 -0.459
H 1.945 0.847 1.410
H 3.032 1.171 0.036
H 0.816 -0.977 1.544
H 1.427 -2.356 0.598
H -2.796 -1.513 -0.864
H -2.944 0.312 -1.173
H -0.795 -0.256 -1.564
H -0.567 0.917 1.268
H -1.463 1.721 -0.007

Product (Å), at -23.3 kcal/mol:
C 2.102 0.725 0.360
O 2.053 -0.659 0.164
C 0.965 -1.313 0.785
N -0.219 -1.424 -0.053
C -2.089 -0.491 -1.214
C -0.895 -0.376 -0.318
C -0.582 1.017 0.182
S 0.905 1.698 -0.587
H 1.964 0.964 1.419
H 3.084 1.061 0.036
H 0.728 -0.825 1.740
H 1.315 -2.321 0.983
H -2.208 -1.518 -1.546
H -2.987 -0.164 -0.689
H -1.962 0.162 -2.079
H -0.446 1.022 1.266
H -1.397 1.697 -0.055

Changing bonds at start, saddle and product (Å; atoms numbered as listed): N4-C5 1.46, 2.45, 2.39; C6-H15 1.09, 1.14, 2.13; C5-H15 2.17, 1.85, 1.09


CO[C@H](O)[C@H](C)N → CC(N)C=O.CO (loss of methanol)

Reactant (Å):
C -1.470 -0.066 2.007
O -0.535 0.306 1.010
C -0.413 -0.656 -0.003
O 0.228 -1.818 0.457
C 0.311 0.004 -1.166
C 1.712 0.472 -0.785
N -0.558 1.065 -1.665
H -2.469 -0.171 1.574
H -1.479 0.729 2.746
H -1.185 -1.005 2.482
H -1.403 -0.980 -0.332
H 1.103 -1.562 0.761
H 0.385 -0.755 -1.945
H 1.663 1.203 0.021
H 2.351 -0.355 -0.468
H 2.193 0.936 -1.644
H -0.136 1.514 -2.467
H -0.667 1.770 -0.948

Transition state (Å), 44.8 kcal/mol above it:
C -1.481 0.058 1.946
O -0.226 0.099 1.260
C -0.116 -0.950 -0.033
O 0.735 -1.734 0.584
C 0.330 -0.110 -1.209
C 1.740 0.429 -1.030
N -0.700 0.898 -1.448
H -2.219 0.586 1.349
H -1.359 0.551 2.905
H -1.797 -0.976 2.097
H -1.159 -1.280 -0.144
H 0.476 -0.798 1.486
H 0.310 -0.802 -2.056
H 1.771 1.129 -0.195
H 2.436 -0.381 -0.824
H 2.056 0.952 -1.932
H -0.573 1.320 -2.357
H -0.594 1.640 -0.765

Product (Å), at 8.9 kcal/mol:
C -1.367 0.881 2.260
O -0.174 1.054 1.510
C -0.064 -1.554 -0.355
O 0.484 -1.695 0.715
C 0.361 -0.566 -1.419
C 1.720 0.055 -1.152
N -0.758 0.367 -1.517
H -1.929 1.808 2.188
H -1.155 0.684 3.312
H -1.979 0.070 1.861
H -0.970 -2.128 -0.603
H 0.310 0.224 1.540
H 0.388 -1.135 -2.354
H 1.689 0.676 -0.259
H 2.483 -0.709 -1.013
H 2.007 0.684 -1.994
H -0.693 0.915 -2.363
H -0.725 1.000 -0.725

Bond lengths, start to saddle to product (Å; atoms in order): O2-C3 1.40, 1.67, 3.21; O4-H12 0.96, 1.32, 2.10; O2-H12 2.50, 1.16, 0.96


CSCC(C)C → C=C(C)C.CS (loss of methanethiol)

Reactant (Å):
C 2.370 1.383 1.490
S 1.393 1.357 -0.021
C 0.103 0.212 0.520
C -0.906 -0.062 -0.591
C -2.095 -0.824 -0.017
C -0.277 -0.844 -1.738
H 3.202 2.063 1.327
H 2.761 0.392 1.713
H 1.777 1.744 2.328
H -0.402 0.647 1.385
H 0.570 -0.726 0.834
H -1.257 0.900 -0.972
H -1.765 -1.773 0.414
H -2.826 -1.049 -0.794
H -2.596 -0.255 0.765
H 0.592 -0.333 -2.149
H 0.045 -1.827 -1.388
H -0.997 -0.997 -2.541

Transition state (Å), 69.7 kcal/mol above it:
C 1.894 2.726 1.002
S 1.060 1.134 0.729
C 0.215 -1.329 0.834
C -0.572 -0.849 -0.228
C -2.047 -0.616 0.050
C -0.242 -1.351 -1.623
H 1.793 3.318 0.094
H 2.954 2.554 1.177
H 1.460 3.269 1.837
H -0.131 -1.278 1.857
H 1.174 -1.793 0.655
H -0.118 0.337 -0.248
H -2.598 -1.558 0.008
H -2.477 0.057 -0.689
H -2.187 -0.175 1.036
H 0.836 -1.425 -1.761
H -0.683 -2.336 -1.787
H -0.638 -0.675 -2.380

Product (Å), at 18.2 kcal/mol:
C 1.905 2.323 -0.201
S 2.718 0.889 0.547
C -0.302 -1.577 1.260
C -0.889 -1.028 0.194
C -2.267 -0.442 0.259
C -0.218 -0.975 -1.146
H 1.201 2.018 -0.971
H 2.691 2.916 -0.659
H 1.402 2.923 0.552
H -0.804 -1.620 2.216
H 0.688 -2.010 1.194
H 1.611 0.318 1.034
H -2.932 -0.953 -0.440
H -2.252 0.611 -0.032
H -2.689 -0.520 1.257
H 0.797 -1.362 -1.105
H -0.785 -1.552 -1.879
H -0.180 0.051 -1.516

Changing bonds at start, saddle and product (Å; atoms numbered as listed): S2-C3 1.81, 2.61, 3.96; C4-H12 1.09, 1.27, 2.96; S2-H12 2.85, 1.73, 1.34